Computed activation energies (electronic energies, gas phase; relative to the pair in contact)

# C[S-].O=CC1=CC(=O)C=CC1=O
→ CSC1C=C([O-])C=C(C=O)C1=O: Ea = 3.8 ± 0.8 kcal/mol
→ O=C1C=CC(=O)C(C[S-])/C1=C\O: Ea = 28.4 ± 0.8 kcal/mol
→ CSC1C(=O)C=CC(=O)/C1=C/[O-]: Ea = 39.5 ± 1.0 kcal/mol
→ O=C1C=CC(=O)C(CS)/C1=C\[O-]: Ea = 46.9 ± 0.9 kcal/mol
→ CS/C(C=O)=C\C([O-])=C/C=C=O: Ea = 49.7 ± 0.8 kcal/mol

# CC(=O)[O-].NC1=CC(=O)C=CC1=O
→ CC(=O)O.N=C1C=C([O-])C=CC1=O: Ea = 1.3 ± 0.9 kcal/mol

# CCC1=CC(=O)C=CC1=O.C[S-]
→ CCC1=CC(=O)C(SC)C=C1[O-]: Ea = 2.8 ± 0.8 kcal/mol
→ CCC1(SC)C=C([O-])C=CC1=O: Ea = 3.2 ± 0.8 kcal/mol
→ C/C=C1\C=C([O-])C=CC1=O.CS: Ea = 18.1 ± 0.8 kcal/mol
→ CCc1cc(OSC)ccc1[O-]: Ea = 52.7 ± 2.2 kcal/mol
→ CCc1cc([O-])ccc1OCS: Ea = 54.1 ± 0.9 kcal/mol